Hydrogen shift, calculated (gas phase, electronic energies; closed-shell steps only)

barrier, reaction energy in kcal/mol
Nc1ccc(CC=[NH2+])cc1 → N=CCC1=CCC(=[NH2+])C=C1: 41.8 ± 0.7, +18.4 ± 0.7
COc1ccc(CC=[NH2+])cc1 → C/[O+]=C1\C=CC(CC=N)=CC1: 44.9 ± 0.8, +24.7 ± 0.8
CC(=[NH2+])Cc1ccccc1 → CC(=N)CC1=CCC=C[CH+]1: 52.5 ± 0.7, +45.4 ± 0.7
C=CCC(=[NH2+])Cc1ccc(Cl)cc1 → C=CCC(=N)CC1=CCC(Cl)=C[CH+]1: 58.8 ± 0.9, +44.6 ± 0.9
CC1=C[SiH2]NCC1 → CC1=C[SiH2][NH2+]C[CH-]1: 61.5 ± 0.5, +42.2 ± 0.5
CC(C)C(=[NH2+])Cc1ccco1 → CC(C)C(=N)CC1=[O+]CC=C1: 69.3 ± 0.8, +21.0 ± 0.8
[NH2+]=CCc1ccc(Cl)cc1 → [NH2+]=C/C=C1/C=CC(Cl)=CC1: 71.0 ± 0.7, +16.7 ± 0.7
CC1(O)OCCC1=N → CC1(O)[OH+]CC=C1[NH-]: 74.4 ± 0.6, +59.9 ± 0.6
CC1=COC=NC1 → CC1=C[OH+]C=N[CH-]1: 76.5 ± 0.5, +72.1 ± 0.5
CCN1OCOCC1N → CC[NH+]1O[CH-]OCC1N: 78.1 ± 0.6, +69.5 ± 0.6
CN1CCNC1C=S → CN1[CH-]C[NH2+]C1C=S: 79.2 ± 0.6, +60.3 ± 2.1
C=C1CCC(N)CN1 → C=C1[CH-]CC(N)C[NH2+]1: 82.7 ± 0.6, +56.1 ± 0.6